Calculated barriers (electronic energies, gas phase; relative to separate molecules; from a machine-learned potential)

C#C[N:1]1CNN[O:2]1 → C#C[N-:1]CN[NH+]=[O:2] (ring opening): broken N1–O2; Ea = 11.8 ± 0.5 kcal/mol

C(#[CH:1])[N:2]1CNN[O:3]1 → C1=[CH:1][O:3]NNC[N:2]=1 ([1,3] shift of a group): broken N2–O3; formed C1–O3; Ea = 58.9 ± 0.5 kcal/mol

C#C/[CH:1]=C(C)\N=C(\N)[CH2:2]CS → C#C[CH2:1]/C(C)=N\C(N)=[CH:2]\CS ([1,5] hydrogen shift): broken C2–H3; formed C1–H3; Ea = 43.5 ± 0.8 kcal/mol

C#C/C=C(C)\[N:1]=C(/CCS)[NH2:2] → C#C/C=C(/C)[NH:1]C(CCS)=[NH:2] ([1,3] hydrogen shift): broken N2–H3; formed N1–H3; Ea = 46.8 ± 0.8 kcal/mol

CCC(=O)[C:1](C)([NH2:2])[NH:3]C → CCC(=O)[C:1](C)=[NH:2].C[NH2:3] (loss of methylamine): broken C1–N3, N2–H4; formed N3–H4; Ea = 50.6 ± 0.7 kcal/mol

CC[C:1](C(C)(N)[NH:3]C)=[O:2] → CC[C@@:1]1([OH:2])[C@](C)(N)[N:3]1C (rearrangement): broken N3–H4; formed C1–N3, O2–H4; Ea = 54.5 ± 0.6 kcal/mol

CCC(=O)[C:1](C)([NH2:2])[NH:3]C → CCC(=O)/[C:1](C)=[N:3]/C.[NH3:2] (loss of ammonia): broken C1–N2, N3–H4; formed N2–H4; Ea = 54.7 ± 0.6 kcal/mol

CCC(=O)[C:1](C)([NH2:2])[NH:3]C → CCC(=O)/[C:1](C)=[N:3]\C.[NH3:2] (loss of ammonia): broken C1–N2, N3–H4; formed N2–H4; Ea = 63.1 ± 0.6 kcal/mol

CCC(=[O:1])[C@@H:2]1CC[C@@H:3]1[OH:4] → CC/C([OH:1])=[CH:2]/CC[CH:3]=[O:4] (rearrangement): broken C2–C3, O4–H5; formed O1–H5; Ea = 25.6 ± 0.4 kcal/mol

CCC(=[O:1])[C@@H:2]1C[CH2:3][C@@H:4]1O → CC/C([OH:1])=[CH:2]/C/[CH:3]=[CH:4]/O (rearrangement): broken C2–C4, C3–H5; formed O1–H5; Ea = 52.2 ± 0.4 kcal/mol

CC[C:1]([C@@H]1CC[C@@H]1[OH:3])=[O:2] → CC[C@@:1]1([OH:2])[C@@H]2CC[C@@H]2[O:3]1 (rearrangement): broken O3–H4; formed C1–O3, O2–H4; Ea = 55.7 ± 0.4 kcal/mol

CCC(=O)[C@@H]1C[CH2:1][C@@H:2]1[OH:3] → CCC(=O)C1C[CH:1]=[CH:2]1.[OH2:3] (loss of water): broken C1–H4, C2–O3; formed O3–H4; Ea = 73.4 ± 0.4 kcal/mol

CCC(=O)[C@@H]1C[CH2:1][C@@H:2]1[OH:3] → CCC(=O)C(C[CH3:1])[CH:2]=[O:3] (rearrangement): broken C1–C2, O3–H4; formed C1–H4; Ea = 76.7 ± 0.4 kcal/mol

CC1=C2[N:1](N=C1F)[PH:2]2.[SiH3]C(C=[CH2:3])=[S:4] → CC1=C(F)N=[N:1]C1=[PH:2]1[CH2:3]C=C([SiH3])[S:4]1 (two become one): broken N1–P2; formed P2–C3, P2–S4; Ea = 1.4 ± 0.9 kcal/mol

C=C[C:3]([SiH3])=[S:4].FC1=NN2P[C:2]2=C1[CH3:1] → C=C[C@:3]([SiH3])([C@:2]12PN1N=C(F)C2=[CH2:1])[SH:4] (addition): broken C1–H5; formed C2–C3, H5–S4; Ea = 11.2 ± 0.9 kcal/mol

CC1=[C:1]2N(N=C1F)[PH:2]2.[SiH3]C(=S)C=[CH2:3] → CC1=[C:1]([CH2:3]/C=C(\[SiH3])[S-])[N+](=[PH:2])N=C1F (two become one): broken C1–P2; formed C1–C3; Ea = 14.6 ± 0.9 kcal/mol

C=N/C(N=[O:1])=C(\CC)[CH3:2] → C=N/C(=N/[OH:1])C(CC)=[CH2:2] ([1,5] hydrogen shift): broken C2–H3; formed O1–H3; Ea = 21.8 ± 0.6 kcal/mol

C=N/C(N=[O:1])=[C:2](/C)CC → C=NC1=N[O:1][C:2]1(C)CC (ring closure (ring of 4)): formed O1–C2; Ea = 32.0 ± 0.7 kcal/mol

C/C(=C(\N=O)N=[CH2:1])[CH2:2]C → CC(/C(N=O)=N\[CH3:1])=[CH:2]/C ([1,5] hydrogen shift): broken C2–H3; formed C1–H3; Ea = 41.3 ± 0.7 kcal/mol

C/C(=C(\N=O)N=[CH2:1])[CH2:2][CH3:3] → CC(/C(N=O)=N\[CH2:1][CH3:3])=[CH2:2] ([1,5] shift of a group): broken C2–C3; formed C1–C3; Ea = 72.0 ± 0.7 kcal/mol